Calculated reactions (electronic energies, gas phase; relative to separate molecules; closed-shell steps only)

Reactant: C[Si]1(N=O)CO1.Cc1csnc1F
Product: CC1=CSN2[C@]1(F)CO[Si@]2(C)N=O
Barrier: 19.4 ± 2.2 kcal/mol

Reactant: C[Si]1(N=O)CO1.Cc1csnc1F
Product: C[Si]1(ONCc2csnc2F)CO1
Barrier: 20.8 ± 2.2 kcal/mol

Reactant: C[Si]1(N=O)CO1.Cc1csnc1F
Product: C[Si](O)(CCc1csnc1F)N=O
Barrier: 49.4 ± 2.2 kcal/mol

Reactant: CN1CC1(C)F.C[SiH](Br)C#N
Product: C[C@H](F)CN(C)[Si@@](C)(Br)C#N
Barrier: 50.6 ± 0.8 kcal/mol

Reactant: CN1CC1(C)F.C[SiH](Br)C#N
Product: CN(C(C)(C)F)[Si](C)(Br)C#N
Barrier: 56.3 ± 2.2 kcal/mol

Reactant: CN1CC1(C)F.C[SiH](Br)C#N
Product: C[Si@H](Br)C(=N)CN1C[C@@]1(C)F
Barrier: 96.2 ± 0.8 kcal/mol

Reactant: CCNC/N=N/C(C)C
Product: CCN/C=N/NC(C)C
Barrier: 62.8 ± 0.7 kcal/mol

Reactant: CCNC/N=N/C(C)C
Product: CCNCNN=C(C)C
Barrier: 70.2 ± 0.7 kcal/mol

Reactant: CCNC/N=N/C(C)C
Product: C.C=C/N=N/CNCC
Barrier: 84.8 ± 2.1 kcal/mol